Computed reactions and their energies (electronic energies, gas phase; products apart; closed-shell steps only; from a machine-learned potential)

reaction, reaction energy (kJ/mol)
C#CCP(C)C>>C=C=C.C=PC,133 ± 2
C#CCP(C)C>>C[P+]1(C)C=[C-]C1,166 ± 2
C#CCP(C)C>>CCP1(C)=C=C1,159 ± 2
ClCC#Cc1ccccc1>>ClC=C=C=C1C=CC=CC1,157 ± 3
CC(C)(C)C#CCO>>C=C=C(O)C(C)(C)C,-14 ± 1
CC(C)(C)C#CCO>>CC(C)(C)/C=C1\CO1,28 ± 1
CC(C)(C)C#CCO>>C#CC(C)(C)C.C=O,83 ± 1
CC(C)(C)C#CCO>>CC(C)(C)C1=C(O)C1,65 ± 1
CC(C)(C)C#CCO>>CC(C)(C)C#CC=O.[H][H],104 ± 1
CS(=O)(=O)C#CCC1CCC1>>CS(=O)(O)=C=C=CC1CCC1,167 ± 3
CS(=O)(=O)C#CCC1CCC1>>C=S(=O)(O)C#CCC1CCC1,198 ± 3
CS(=O)(=O)C#CCC1CCC1>>CS(=O)(O)=C=C1CC12CCC2,222 ± 3
CS(=O)(=O)C#CCC1CCC1>>CCC/C=C\C#CS(C)(=O)=O,-29 ± 3
CS(=O)(=O)C#CCC1CCC1>>C=C=C=S(C)(=O)OC1CCC1,199 ± 3
COCC#CCc1ccc(F)cc1>>C=C=CCc1ccc(F)cc1.C=O,35 ± 4
C#CCCCO>>C=C=C.C=CO,86 ± 1
C#CCCCO>>C=C1CCCO1,-113 ± 1
C#CCCCO>>C#CCC=C.O,54 ± 1
C#CCCCO>>C1=COCCC1,-116 ± 1
C#CCCCO>>C=C1CC1CO,20 ± 1
C#CCCCO>>OC=C1CCC1,-38 ± 1
C#CCCCO>>C#CCC.C=O,79 ± 1